Loss of acetylene, calculated barrier and reaction energy (gas phase, electronic energies; products apart; closed-shell steps only)

barrier, reaction energy in kcal/mol
[SiH3]/C=C\Cl | C#C.[SiH3]Cl | 56.2 ± 0.3 | +9.7 ± 0.3
C=C[C@H](N=N)[C@@H](C)O | C#C.CC(O)/C=N/N | 59.6 ± 0.6 | +31.9 ± 0.6
C=CN(OC)C(=C)C | C#C.CON=C(C)C | 64.2 ± 0.6 | +20.0 ± 0.6
C=CC(C)(Cl)C#CC | C#C.CC=C=C(C)Cl | 71.3 ± 0.6 | +39.5 ± 0.6
C=CC/C=C/Cl | C#C.C=CCCl | 72.7 ± 0.5 | +38.7 ± 0.4
C=CCC(=O)/N=C/Br | C#C.C=C(O)/N=C/Br | 74.0 ± 0.6 | +51.1 ± 0.6
C=CN=C=O | C#C.N#CO | 76.2 ± 0.4 | +58.1 ± 0.3
C=C=C(C=C)OCCF | C#C.CC#COCCF | 77.3 ± 0.6 | +49.9 ± 0.6
C=CN=C=O | C#C.N=C=O | 93.1 ± 0.4 | +33.5 ± 0.4
C=Cc1ccc(C=C)cc1 | C#C.C=Cc1ccccc1 | 115.2 ± 0.4 | +42.0 ± 0.4
C=CCC(C)/N=N/C(C)=N\C | C#C.C/N=C(C)\N=N\C(C)C | 120.8 ± 0.8 | +37.2 ± 0.8